Computed reactions, easiest found (electronic energies, gas phase; relative to separate molecules; products apart, ions in contact; closed-shell steps only; from a machine-learned potential)

reaction, barrier, reaction energy (kJ/mol)
COC1=C(O)CCCC1 >> COC1CCCCC1=O  296 ± 2  -26 ± 2
COC1=C(O)CCCC1 >> CCCCC(=C=O)OC  405 ± 2  115 ± 2
CC(C)(C)CC(=O)CBr >> C=C(C)C.C=C(O)CBr  247 ± 3  134 ± 3
CC(C)(C)CC(=O)CBr >> CC(C)(C)C/C(O)=C\Br  269 ± 3  45 ± 3
CC(C)(C)CC(=O)CBr >> CC(C)(C)/C=C(\O)CBr  309 ± 3  37 ± 3
CC(C)(C)CC(=O)CBr >> CC(C)(C)CCC(=O)Br  329 ± 3  -33 ± 3
CC(C)(C)CC(=O)CBr >> CBr.CC(C)(C)C=C=O  362 ± 3  109 ± 3
CC(C)(C)CC(=O)CBr >> CC(C)(C)C.O=C=CBr  371 ± 3  137 ± 3
C/C(CO)=[O+]/c1ccccc1 >> C[C@H]1[O+]=C2C=CC=C[C@H]2[C@@H]1O  108 ± 2  -23 ± 2
C/C(CO)=[O+]/c1ccccc1 >> CC1([OH+]c2ccccc2)CO1  209 ± 2  122 ± 2
C/C(CO)=[O+]/c1ccccc1 >> C/C=[O+]/c1ccccc1.C=O  322 ± 2  68 ± 2
C/C(CO)=[O+]/c1ccccc1 >> CO/C(C)=[O+]\c1ccccc1  543 ± 2  -49 ± 2
FC(=C=CCCl)C=S >> FC1=CS/C1=C\CCl  89 ± 2  -52 ± 2
FC(=C=CCCl)C=S >> F/C(C#CCCl)=C/S  122 ± 2  -4 ± 2
FC(=C=CCCl)C=S >> Fc1cscc1CCl  164 ± 2  -212 ± 2
FC(=C=CCCl)C=S >> FC1=C(/C=C/Cl)C1S  191 ± 3  78 ± 2
FC(=C=CCCl)C=S >> F/C(=C/S)C1=CC1Cl  225 ± 2  42 ± 2
C=N/C(F)=N\CNC >> C/N=C(F)\N=C\NC  99 ± 2  -85 ± 2
C=N/C(F)=N\CNC >> FC1=NCCNCN1  297 ± 2  -85 ± 2
NCC1(N)CCCCC1 >> NCC1([NH3+])[CH-]CCCC1  339 ± 3  317 ± 3
NCC1(N)CCCCC1 >> C=CC(N)(CN)CCC  409 ± 9  100 ± 3
NCC1(N)CCCCC1 >> C=N.NC1CCCCC1  444 ± 3  100 ± 3
CCC1(C)CCC(F)=N1 >> C=C.CC1=NC(F)CC1  273 ± 3  120 ± 3
CCC1(C)CCC(F)=N1 >> CC.CC1=NC(F)=CC1  328 ± 3  104 ± 3
CCC1(C)CCC(F)=N1 >> C.CCC1=NC(F)=CC1  331 ± 3  94 ± 3
CCC1(C)CCC(F)=N1 >> C/C=C(F)\N=C(\C)CC  412 ± 3  89 ± 3
CC1(N=N)SC1=O.NOC1CO1 >> C[C@]1(N=N)O[C@H](ON)COC1=S  226 ± 4  -159 ± 4
COc1ccc(CC(=O)CS)cc1 >> COC1=CCC2(C=C1)CC(=O)CS2  260 ± 9  59 ± 4
COc1ccc(CC(=O)CS)cc1 >> COC1=C[C@H]2SCC(=O)C[C@@H]2C=C1  263 ± 9  62 ± 4
COc1ccc(CC(=O)CS)cc1 >> COc1ccc(/C=C(/O)CS)cc1  277 ± 4  37 ± 4
COc1ccc(CC(=O)CS)cc1 >> C=S.COc1ccc(CC=O)cc1  314 ± 9  138 ± 4
COc1ccc(CC(=O)CS)cc1 >> COC1=C[C@H]2O[C@H](CS)C=C2C=C1  316 ± 4  140 ± 4
NC#C[C@]1(ON)SNN[C@H]1N >> NC=C=C(ON)C(N)NN=S  161 ± 3  12 ± 3
NC#C[C@]1(ON)SNN[C@H]1N >> N=C=C=C(ON)C(N)NNS  221 ± 4  75 ± 3
NC#C[C@]1(ON)SNN[C@H]1N >> NC#C[C@]1(ON)SN[N-][C@H]1[NH3+]  224 ± 3  209 ± 3
NC#C[C@]1(ON)SNN[C@H]1N >> N=C=C[C@]1(ON)SNN[C@H]1N  313 ± 3  -55 ± 3
C[C@H]1[SiH2][C@H]1[C@H](O)ON >> CC(/C=C/ON)[SiH2]O  96 ± 2  -179 ± 2
C[C@H]1[SiH2][C@H]1[C@H](O)ON >> C=C[C@@H]([SiH3])[C@H](O)ON  197 ± 2  -38 ± 2
C#CC(=C=C)ON=C >> C#CC(=O)C=C.C#N  102 ± 3  -223 ± 2
C#CC(=C=C)ON=C >> C#C/C([O-])=C(\C)[N+]#C  308 ± 2  -150 ± 2